Computed activation energies (electronic energies, gas phase; relative to separate molecules)

From C=CCC(C)C(C)(O)O
  C=CCC(C)C(C)=O.O   activation energy 44 ± 1 kcal/mol
  C=CC.C=CC(C)(O)O   activation energy 60 ± 1 kcal/mol
  C=CCC(C)C(=C)O.O   activation energy 66 ± 1 kcal/mol
  C=CC/C(C)=C(/C)O.O   activation energy 69 ± 1 kcal/mol
  C.C=CCC(C)C(=O)O   activation energy 79 ± 1 kcal/mol
  C=CCCC.CC(=O)O   activation energy 82 ± 1 kcal/mol
  C[C@H]1C[C@@H](C)C(O)(O)C1   activation energy 90 ± 1 kcal/mol
  CC(O)(O)C1CCCC1   activation energy 104 ± 1 kcal/mol


From O=C1CC1(O)/C=N/NCO
  C=C(O)C(=O)/C=N/NCO   activation energy 11 ± 1 kcal/mol
  C=C([O-])/C(O)=C/N=[NH+]\CO   activation energy 15 ± 1 kcal/mol
  C=C(O)/C=N/NCO.[C-]#[O+]   activation energy 23 ± 2 kcal/mol


From O=CONC1(Cl)CC1=O
  N=C(Cl)C=C=O.O=CO   activation energy 16 ± 1 kcal/mol
  N=C(Cl)CC(=O)OC=O   activation energy 23 ± 1 kcal/mol
  N=C(Cl)C(=O)COC=O   activation energy 36 ± 2 kcal/mol
  Cl.O=CONC1=CC1=O   activation energy 50 ± 1 kcal/mol
  Cl.O=CO/N=C1/CC1=O   activation energy 52 ± 1 kcal/mol


From [BH3-][O+]1CC1OC(F)(F)F
  BOCCOC(F)(F)F   activation energy 31 ± 1 kcal/mol
  BOC(C)OC(F)(F)F   activation energy 40 ± 1 kcal/mol
  BO.C=COC(F)(F)F   activation energy 49 ± 1 kcal/mol
  FC(F)(F)O[C@H]1[C@H]2[BH2-][O+]12.[H][H]   activation energy 61 ± 1 kcal/mol
  BOCC=O.FC(F)F   activation energy 65 ± 1 kcal/mol


From CC[C@H](C)[C@@H]1C=NC1
  C=N/C=C/C(C)CC   activation energy 34 ± 1 kcal/mol
  C=N/C=C\C(C)CC   activation energy 39 ± 1 kcal/mol


From C=C(C)C=C=O.C[Si]1(F)CC1
  CC(C)=CC(=O)C[Si]1(F)CC1   activation energy 54 ± 1 kcal/mol
  C/C(=C/C=O)C[C@H]1C[Si@@]1(C)F   activation energy 60 ± 1 kcal/mol
  C/C(=C/C=O)C[C@H]1C[Si@]1(C)F   activation energy 61 ± 1 kcal/mol
  C/C(=C/C=O)CC[Si]1(F)CC1   activation energy 63 ± 2 kcal/mol


From CN1COC(=O)S1
  C=[N+](C)[S-].O=C=O   activation energy 19 ± 1 kcal/mol
  C/N=C/OC(=O)S   activation energy 64 ± 2 kcal/mol
  CN(C=O)SC=O   activation energy 72 ± 1 kcal/mol
  CNC=O.O=C=S   activation energy 79 ± 1 kcal/mol
  C=NCOC(O)=S   activation energy 81 ± 1 kcal/mol


From CC1(C)C(=O)OCN=C1CF
  C=NC(CF)=C(C)C.O=C=O   activation energy 51 ± 1 kcal/mol
  C.Cc1c(CF)ncoc1=O   activation energy 68 ± 1 kcal/mol
  CC1(C)OCN=C1CF.[C-]#[O+]   activation energy 99 ± 1 kcal/mol
  CC(C)C(=O)OCN=C=CF   activation energy 109 ± 1 kcal/mol


From CCC1C=C1C(=O)F
  C/C=C\C=C=C(O)F   activation energy 43 ± 1 kcal/mol
  C/C=C/C=C=C(O)F   activation energy 44 ± 1 kcal/mol
  CCC1=CC1=C=O.F   activation energy 72 ± 1 kcal/mol
  CCC1=CC/1=C(/O)F   activation energy 76 ± 1 kcal/mol


From CBC#CC(C)(N)N
  C#CBC.CC(=N)N   activation energy 51 ± 1 kcal/mol
  CBC#CC(C)=N.N   activation energy 57 ± 1 kcal/mol
  CB/C=C1/NC1(C)N   activation energy 83 ± 1 kcal/mol


From CC1=C(SC=S)C1
  CC1(C=S)CC1=S   activation energy 47 ± 1 kcal/mol
  CC#CC.S=C=S   activation energy 50 ± 1 kcal/mol
  C=C1C[C-]1[S+]1CS1   activation energy 55 ± 1 kcal/mol
  C=S.CC1=CC1=S   activation energy 61 ± 1 kcal/mol


From C/C=C(\C(=O)/C=C\N)C(C)O
  C/C=C(\C(O)=C\C=N)C(C)O   activation energy 11 ± 1 kcal/mol
  C=C/C(=C(O)/C=C\N)C(C)O   activation energy 36 ± 1 kcal/mol